Isomers by computed energy, kJ/mol (gas phase, electronic energies; best shapes found; ±3 kJ/mol)

isomer,energy
O[C@H]1C[C@@H]2C(=S)C=C[C@H]12,0
O[C@H]1C[C@@]12C=CC=C2S,33
C=C1C(S)=C[C@@H]2[C@@H](O)[C@H]12,40
O[C@H]1CC2=C(S)C=C[C@@H]21,72